[1,3] shift of a group, calculated reaction energy and barrier (electronic energies, gas phase; closed-shell steps only)

reaction energy, barrier in kcal/mol
N#CC1=COCC1(F)Cl → N#CC1=C(Cl)COC1F: -2 ± 1, 57 ± 1
CSC(Cl)C(=N)N → CSN/C(N)=C/Cl: 17 ± 1, 73 ± 1
CC(C)(C)/[O+]=C(\Cl)CC(F)F → CC(C)=[O+]C(C)(Cl)CC(F)F: -3 ± 1, 63 ± 1
CO[C@H](C)C#CN[C@H](C)O → CO[C@H](C)C(=C=N)[C@H](C)O: -15 ± 1, 76 ± 1
C=CN1CC1C(=O)OC → COC(=O)C1CCC=N1: -35 ± 1, 52 ± 2